Easiest reactions found, calculated (electronic energies, gas phase; products apart; closed-shell steps only)

Start: C#CCC(O)/C=C/C(=O)CC=C

| product | barrier (kJ/mol) | reaction energy (kJ/mol) |
|---|---|---|
| C=C=C.C=CCC(=O)/C=C/C=O | 188 ± 2 | +64 ± 2 |
| C=CCC(=O)[C@@H]1C=C=C[C@H](O)C1 | 276 ± 2 | +27 ± 2 |
| C=CCC(=O)C1C=CCC(O)=C1 | 374 ± 9 | -152 ± 2 |
| C#CC.C=CCC(=O)/C=C/C=O | 381 ± 2 | +58 ± 2 |

Start: CC(=O)N1CCC(C)C1

| product | barrier (kJ/mol) | reaction energy (kJ/mol) |
|---|---|---|
| C=C(O)N1CCC(C)C1 | 270 ± 3 | +105 ± 3 |
| C=C([O-])[NH+]1CCC(C)C1 | 305 ± 3 | +169 ± 3 |
| CC1C=NCC1.CC=O | 354 ± 3 | +147 ± 3 |
| C=CC(C)C/N=C(\C)O | 407 ± 9 | +112 ± 3 |

Start: CC/C(=C(\C)N)C(N)O

| product | barrier (kJ/mol) | reaction energy (kJ/mol) |
|---|---|---|
| CC/C(C=O)=C(\C)N.N | 158 ± 3 | -2 ± 3 |
| CC/C(C=N)=C(\C)N.O | 203 ± 3 | +19 ± 3 |
| C.C=C(N)C(=C)C(N)O | 327 ± 9 | +88 ± 3 |

Start: C=NSC(=C)C(O)CC

| product | barrier (kJ/mol) | reaction energy (kJ/mol) |
|---|---|---|
| C#N.CCC(O)C(C)=S | 155 ± 3 | -33 ± 3 |
| C=C(SNC)C(=O)CC | 179 ± 3 | -43 ± 3 |
| C=C1SNCOC1CC | 224 ± 3 | -41 ± 3 |
| C=NS[C@@]1(C)O[C@@H]1CC | 273 ± 3 | +40 ± 3 |
| C#CC(O)CC.CN=S | 309 ± 3 | +232 ± 9 |
| C=CSN=C.CCC=O | 365 ± 3 | +69 ± 3 |
| C=NSC(=C)C=O.CC | 379 ± 3 | +53 ± 3 |